Calculated start, saddle point and product (gas phase, electronic energies; ±0.5 kcal/mol)

N=C1C=COCN1 → C=NC(=N)/C=C\O

Start (Å)
N -0.749 -1.497 -1.630
C -0.361 -0.732 -0.680
C -1.207 0.080 0.202
C -0.691 1.162 0.809
O 0.633 1.434 0.845
C 1.392 0.232 0.658
N 0.984 -0.500 -0.489
H -1.764 -1.507 -1.672
H -2.271 -0.091 0.222
H -1.287 1.917 1.300
H 1.236 -0.358 1.565
H 2.431 0.524 0.570
H 1.593 -0.622 -1.276

Saddle point (Å), 40.1 kcal/mol above the start
N -0.616 -1.690 -1.242
C -0.436 -0.616 -0.562
C -1.232 0.326 0.105
C -0.758 1.575 0.577
O 0.388 2.045 0.464
C 1.664 -0.525 0.640
N 1.021 -0.339 -0.433
H -1.612 -1.866 -1.344
H -2.287 0.110 0.187
H -1.524 2.175 1.096
H 1.120 -0.874 1.505
H 2.721 -0.311 0.679
H 1.494 0.029 -1.249

Product (Å), 9.3 kcal/mol from the start
N -0.701 -1.849 -0.315
C -0.351 -0.631 -0.146
C -1.224 0.528 -0.041
C -0.822 1.816 -0.041
O 0.426 2.281 -0.128
C 1.810 -1.195 0.425
N 1.049 -0.316 -0.088
H -1.714 -1.914 -0.358
H -2.286 0.342 0.017
H -1.551 2.611 0.023
H 1.421 -2.136 0.808
H 2.873 -0.997 0.468
H 1.013 1.499 -0.200

Changing bonds at start, saddle and product (Å; atoms numbered as listed): O5-C6 1.43, 2.88, 3.78; N7-H13 1.00, 1.01, 1.82; O5-H13 3.11, 2.87, 0.98